Calculated barriers (gas phase, electronic energies; relative to separate molecules; closed-shell steps only)

reaction, barrier (kJ/mol)
CN(C)C(=O)SC#CF>>CN(C)C(=S)OC#CF,235 ± 3
CN(C)C(=O)SC#CF>>C/N=C(/OC)SC#CF,311 ± 3
CB1CC=CCC1>>C=C/C=C\CBC,148 ± 2
CB1CC=CCC1>>CB1C=CC=CC1.[H][H],225 ± 2
CB1CC=CCC1>>C/B=C/C=C\CC,258 ± 2
CB1CC=CCC1>>C=BC/C=C\CC,279 ± 2
C=CC(C)(CN)ONC>>C/C=C(/C)ONC.C=N,210 ± 3
C=CC(C)(CN)ONC>>C=CC(C)(O)CN.C=N,239 ± 3
C=CC(C)(CN)ONC>>CNO[C@]1(C)[C@H](C)[C@H]1N,270 ± 3
C=CC(C)(CN)ONC>>C=CC(=C)CN.CNO,302 ± 3
C=CC(C)(CN)ONC>>CNO[C@]1(C)CN[C@H]1C,304 ± 3
C=CC(C)(CN)ONC>>C=C/C(C)=C/N.CNO,304 ± 3
C=C(C)C/C(C)=N/SC>>C=C(C)CC(C)=N.C=S,237 ± 3
C=C(C)C/C(C)=N/SC>>C=C1CC(C)(NSC)C1,246 ± 3
C=C(C)C/C(C)=N/SC>>C=C1CC(C)N(SC)C1,282 ± 9
C[C@H]1O[C@@](C)(S)[Si@H]1O>>CC(=S)[Si@@H](O)[C@@H](C)O,123 ± 2
C1=NCCCS1.OC1=NOC1S>>O=C1[C@H](S)ON1[C@@H]1NCCCS1,-6 ± 4
C1=NCCCS1.OC1=NOC1S>>OC1=NOC1S/C=N\CCCS,203 ± 4
BC(=C)N>>NC1BC1,140 ± 1
BC(=C)N>>B=C(C)N,207 ± 1
BC(=C)N>>NC1=CB1.[H][H],233 ± 1
BC(=C)N>>BC(C)=N,266 ± 1
BC(=C)N>>BC(=[CH-])[NH3+],292 ± 1
CC1=COC[C@H](C)[C@@H]1C>>C/C=C(/C)C=O.C=CC,247 ± 2
CC1=COC[C@H](C)[C@@H]1C>>C=C(C)[C@H](C)[C@H](C)C=O,302 ± 2
CC1=COC[C@H](C)[C@@H]1C>>C=C(C)C(C)/C(C)=C\O,334 ± 2
CC1=COC[C@H](C)[C@@H]1C>>C[C@@H]1[C@H](C)[C@@]2(C)CO[C@@H]12,391 ± 8